Calculated reactions, lowest barriers found (gas phase, electronic energies; relative to the pair in contact; products in contact; ±3 kJ/mol)

Start: COS(=O)(=O)OCNC(C)=O.[C-]#N

| product | barrier (kJ/mol) | reaction energy (kJ/mol) |
|---|---|---|
| C#N.COS(=O)(=O)OC/N=C(/C)[O-] | 19 | 12 |
| C=N.CC(=O)C#N.COS(=O)(=O)[O-] | 110 | 17 |


Start: COS(=O)(=O)OC.[CH2-]C#N

| product | barrier (kJ/mol) | reaction energy (kJ/mol) |
|---|---|---|
| C=C=NC.COS(=O)(=O)[O-] | 34 | -141 |
| COCC#N.COS(=O)[O-] | 161 | -125 |
| COS(=O)OC.N#CC[O-] | 187 | 11 |


Start: COS(=O)(=O)OC.O=P([O-])(O)O

| product | barrier (kJ/mol) | reaction energy (kJ/mol) |
|---|---|---|
| COP(=O)(O)O.COS(=O)(=O)[O-] | 74 | -28 |


Start: COS(=O)(=O)OC.[OH-]

| product | barrier (kJ/mol) | reaction energy (kJ/mol) |
|---|---|---|
| O.[CH2-]OS(=O)(=O)OC | 41 | 39 |
| CO.COS(=O)(=O)[O-] | 47 | -236 |
| COS(=O)([O-])(O)OC | 138 | 64 |